Loss of carbon dioxide, calculated (gas phase, no zero-point energy; products apart; closed-shell steps only)

barrier, reaction energy in kJ/mol
- [O-]C12O[S+]1N2Cl → O=C=O.S=NCl: 102 ± 2, -107 ± 2
- C=CC(CO)C(=O)O → C/C=C/CO.O=C=O: 175 ± 1, -26 ± 1
- O=C(O)/C=N\O → C=NO.O=C=O: 291 ± 2, -44 ± 2
- C[BH-](C)/[NH+]=C\CC(=O)O → C/C=[NH+]\[BH-](C)C.O=C=O: 316 ± 3, -26 ± 3
- C=CC(CO)C(=O)O → C=CCCO.O=C=O: 332 ± 1, -22 ± 1